Calculated relative energies of isomers, kJ/mol (gas phase, electronic energies; best shapes found; machine-learned potential, ±1.4 kJ/mol)

C#CC(=O)[C@H]1C[C@H](O)CO1  0
C#CC(=O)[C@H]1C[C@@H](O)CO1  8
C#CC(=O)/C=C/C(O)CO  21

---

C=C1CC=C(C)C1=O  0
C=CC1=C(O)C(=C)C1  156
C#C/C(O)=C(\C)C=C  189
C=C=C(O)C(=C)C=C  214
C=C=C(O)C1=CCC1  240